CC(C)(C)C1C=CCC1 with 7 partners: lowest computed barriers found (gas phase, no zero-point energy; relative to separate molecules; closed-shell steps only; from a machine-learned potential, ±0.7 kcal/mol)

| partner | products | barrier (kcal/mol) | reaction energy (kcal/mol) |
|---|---|---|---|
| hydrogen fluoride | CC(C)(C)[C@H]1CC[C@@H](F)C1 | 43.3 | -13.7 |
| hydrogen bromide | CC(C)(C)[C@H]1CCC[C@@H]1Br | 31.7 | -20.1 |
| ozone | CC(C)(C)[C@H]1CC[C@@H]2OOO[C@H]12 | 2.2 | -58.3 |
| ammonia | CC(C)(C)[C@H]1CCC[C@H]1N | 60.9 | -10.7 |
| methanethiol | CS[C@H]1CCC[C@@H]1C(C)(C)C | 44.4 | -22.2 |
| silane | CC(C)(C)[C@H]1CCC[C@@H]1[SiH3] | 52.7 | -26.7 |
| boron trifluoride | CC(C)(C)[C@H]1CC[C@H](F)[C@@H]1B(F)F | 31.5 | 16.9 |